Calculated barriers (gas phase, electronic energies)

Start: CC1(F)COCC1=C=O
- CC1=C(C(=O)F)COC1: barrier 42.3 ± 0.7 kcal/mol
- CC1=COCC1=C=O.F: barrier 53.9 ± 0.6 kcal/mol
- C=C1C(=O)OCC1(C)F: barrier 63.8 ± 0.7 kcal/mol
- C=C(C=O)C(C)(F)C=O: barrier 65.9 ± 0.6 kcal/mol
- O=C[C@@]12COC[C@]1(F)C2: barrier 66.5 ± 0.6 kcal/mol
- C=C(F)COCC#CO: barrier 71.2 ± 0.6 kcal/mol

* * *

Start: C/C=C/OC1(Br)CC1
- Br.C/C=C/OC1=CC1: barrier 53.9 ± 0.6 kcal/mol
- C=C(Br)CC(C)C=O: barrier 56.1 ± 0.6 kcal/mol
- BrC1=CC1.CCC=O: barrier 64.1 ± 0.6 kcal/mol
- C/C=C/O/C(Br)=C\C: barrier 101.5 ± 0.6 kcal/mol

* * *

Start: N[C@@H]1C[C@@H]2ON1[C@H]2O
- NC(CC=O)/N=C/O: barrier 29.3 ± 2.1 kcal/mol
- NC1=[NH+][C@@H](O)[C@@H]([O-])C1: barrier 47.4 ± 0.6 kcal/mol
- NC1C[CH-][OH+]N1C=O: barrier 65.7 ± 0.6 kcal/mol
- N[C@@H]1C=C[C@H](O)N1O: barrier 71.7 ± 0.7 kcal/mol